Calculated reactions and barriers (gas phase, electronic energies; reactants and products apart)

reactant: CC(N=[O:4])=[CH2:3].SC(=CN=[O:1])[SH:2]
product: C/C(=N\[OH:4])[CH2:3][O:1]/N=C/C(S)=[S:2]
bonds: broken S2–H5; formed O1–C3, H5–O4
reaction energy: -48.1 ± 0.8 kcal/mol
barrier: 11.2 ± 0.8 kcal/mol

reactant: C[C:4](N=O)=[CH2:3].O=N[CH:1]=C(S)[SH:2]
product: C[C@H:4](N=O)[CH2:3][C@@H:1](N=O)C(S)=[S:2]
bonds: broken S2–H5; formed C1–C3, H5–C4
reaction energy: -20.7 ± 0.8 kcal/mol
barrier: 24.4 ± 2.1 kcal/mol

reactant: C[C:4](N=O)=[CH2:3].O=N[CH:1]=C(S)[SH:2]
product: C[C:4](N=O)([CH:1](N=O)C(S)=[S:2])[CH3:3]
bonds: broken S2–H5; formed C1–C4, H5–C3
reaction energy: -20.3 ± 0.8 kcal/mol
barrier: 25.0 ± 2.2 kcal/mol

reactant: CC(Br)(CO)/N=[C:1](/[NH2:2])[F:3]
product: CC(Br)(CO)N=[C:1]=[NH:2].[FH:3]
bonds: broken C1–F3, N2–H4; formed F3–H4
reaction energy: 17.5 ± 0.6 kcal/mol
barrier: 35.8 ± 0.6 kcal/mol

reactant: C[C:1](Br)(/N=C(/N)F)[CH2:2][OH:3]
product: C[CH:1](Br)/N=C(/N)F.[CH2:2]=[O:3]
bonds: broken C1–C2, O3–H4; formed C1–H4
reaction energy: 21.9 ± 0.6 kcal/mol
barrier: 96.5 ± 0.6 kcal/mol

reactant: C[C@](N)(CN)C1=[CH:3][C@@H:2]1N=[CH2:1]
product: CC(N)(CN)C1=[CH:3][CH2:1]N=[CH:2]1
bonds: broken C2–C3; formed C1–C3
reaction energy: -50.7 ± 0.7 kcal/mol
barrier: 38.9 ± 0.7 kcal/mol

reactant: C[C@](N)(C[NH2:3])C1=C[C@@H]1[N:2]=[CH2:1]
product: C[C@]1(N)C[NH:3][CH2:1][NH:2][C@H]2C=C21
bonds: broken N3–H4; formed C1–N3, N2–H4
reaction energy: -3.4 ± 0.7 kcal/mol
barrier: 58.0 ± 0.7 kcal/mol

reactant: C[C@](CN)(C1=C[C@@H]1[N:2]=[CH2:1])[NH2:3]
product: C[C@]1(CN)C2=C[C@@H]2[NH:2][CH2:1][NH:3]1
bonds: broken N3–H4; formed C1–N3, N2–H4
reaction energy: 3.1 ± 0.7 kcal/mol
barrier: 66.8 ± 0.7 kcal/mol